Lowest calculated barriers found (gas phase, electronic energies; products apart; closed-shell steps only)

reactant: C[C@@H](O)N[C@@]1(C)CO1
product: CC1(N)CO1.CC=O
barrier: 195 ± 2 kJ/mol
reaction energy: 63 ± 2 kJ/mol

reactant: C[C@@H](O)N[C@@]1(C)CO1
product: C/C=N/C1(C)CO1.O
barrier: 238 ± 2 kJ/mol
reaction energy: 55 ± 2 kJ/mol

reactant: C[C@@H](O)N[C@@]1(C)CO1
product: CO/C(C)=N/C(C)O
barrier: 280 ± 9 kJ/mol
reaction energy: -50 ± 2 kJ/mol

reactant: C[C@@H](O)N[C@@]1(C)CO1
product: C=C1CO1.CC(N)O
barrier: 347 ± 3 kJ/mol
reaction energy: 151 ± 2 kJ/mol

reactant: C[C@@H](O)N[C@@]1(C)CO1
product: C=CO.CC1(N)CO1
barrier: 350 ± 2 kJ/mol
reaction energy: 102 ± 2 kJ/mol


reactant: C[SiH](C)C(O)C(=O)O
product: C[SiH](C)O/C(O)=C/O
barrier: 158 ± 2 kJ/mol
reaction energy: 7 ± 2 kJ/mol

reactant: C[SiH](C)C(O)C(=O)O
product: C[SiH](C)O.O=C=CO
barrier: 198 ± 2 kJ/mol
reaction energy: 112 ± 2 kJ/mol

reactant: C[SiH](C)C(O)C(=O)O
product: C[SiH](C)C1OC1(O)O
barrier: 246 ± 2 kJ/mol
reaction energy: 138 ± 2 kJ/mol

reactant: C[SiH](C)C(O)C(=O)O
product: C[SiH](C)CO.O=C=O
barrier: 295 ± 2 kJ/mol
reaction energy: 1 ± 2 kJ/mol

reactant: C[SiH](C)C(O)C(=O)O
product: C[SiH](C)C(O)=C(O)O
barrier: 298 ± 2 kJ/mol
reaction energy: 97 ± 2 kJ/mol

reactant: C[SiH](C)C(O)C(=O)O
product: C[SiH](C)C(O)=C=O.O
barrier: 329 ± 2 kJ/mol
reaction energy: 169 ± 2 kJ/mol


reactant: C=C1[BH2-]CC(=[OH+])[C@@H](C)[C@@H]1CC
product: B[C@]12C[C@](O)(C1)[C@@H](C)[C@@H]2CC
barrier: 149 ± 3 kJ/mol
reaction energy: 9 ± 3 kJ/mol


reactant: C=C=C(F)N=C=NC
product: C=C1C(F)=N/C1=N\C
barrier: 129 ± 2 kJ/mol
reaction energy: -56 ± 2 kJ/mol

reactant: C=C=C(F)N=C=NC
product: C=C=C=N/C(F)=N/C
barrier: 203 ± 3 kJ/mol
reaction energy: 16 ± 2 kJ/mol

reactant: C=C=C(F)N=C=NC
product: C=C/C(F)=N\C1=NC1
barrier: 231 ± 2 kJ/mol
reaction energy: -7 ± 2 kJ/mol

reactant: C=C=C(F)N=C=NC
product: C=CC1(F)N=C1N=C
barrier: 246 ± 3 kJ/mol
reaction energy: 13 ± 2 kJ/mol

reactant: C=C=C(F)N=C=NC
product: CC1=NC(F)=C2CN12
barrier: 261 ± 2 kJ/mol
reaction energy: 1 ± 2 kJ/mol

reactant: C=C=C(F)N=C=NC
product: C=C(C)/C(F)=N\C#N
barrier: 267 ± 2 kJ/mol
reaction energy: -166 ± 2 kJ/mol

reactant: C=C=C(F)N=C=NC
product: C=C=C(F)/N=C/N=C
barrier: 339 ± 2 kJ/mol
reaction energy: 13 ± 2 kJ/mol


reactant: CO/C(N)=C(/C)CCCN
product: CO[C-](N)C1(C)CCC[NH2+]1
barrier: 251 ± 3 kJ/mol
reaction energy: 217 ± 3 kJ/mol

reactant: CO/C(N)=C(/C)CCCN
product: C=CC/C(C)=C(/N)OC.N
barrier: 312 ± 3 kJ/mol
reaction energy: 59 ± 3 kJ/mol

reactant: CO/C(N)=C(/C)CCCN
product: C=C/C(C)=C(/N)OC.CN
barrier: 359 ± 9 kJ/mol
reaction energy: 82 ± 3 kJ/mol

reactant: CO/C(N)=C(/C)CCCN
product: C=N.CC/C(C)=C(/N)OC
barrier: 441 ± 3 kJ/mol
reaction energy: 89 ± 3 kJ/mol


reactant: NOC1=NCCCC1O
product: NN1CCCC(O)C1=O
barrier: 204 ± 9 kJ/mol
reaction energy: -140 ± 3 kJ/mol

reactant: NOC1=NCCCC1O
product: NO.[C-]#[N+]CCCC=O
barrier: 305 ± 3 kJ/mol
reaction energy: 149 ± 3 kJ/mol

reactant: NOC1=NCCCC1O
product: NOC1=NCCC=C1.O
barrier: 310 ± 3 kJ/mol
reaction energy: 44 ± 3 kJ/mol

reactant: NOC1=NCCCC1O
product: CCC/N=C(\C=O)ON
barrier: 403 ± 3 kJ/mol
reaction energy: 70 ± 3 kJ/mol

reactant: NOC1=NCCCC1O
product: C=C[C@@H](O)[C@H](N=C)ON
barrier: 427 ± 3 kJ/mol
reaction energy: 138 ± 3 kJ/mol


reactant: CC1(O)C(=O)CCCP1S
product: C/C(O)=C(/O)CC/C=P/S
barrier: 227 ± 3 kJ/mol
reaction energy: 135 ± 3 kJ/mol

reactant: CC1(O)C(=O)CCCP1S
product: CC1=P(O)(S)CCCC1=O
barrier: 309 ± 3 kJ/mol
reaction energy: -17 ± 3 kJ/mol

reactant: CC1(O)C(=O)CCCP1S
product: C.O=C1CCCP(S)C1=O
barrier: 384 ± 3 kJ/mol
reaction energy: 96 ± 3 kJ/mol


reactant: C=CC(C(=O)O)C(C)=S
product: C=C/C=C(/C)S.O=C=O
barrier: 124 ± 3 kJ/mol
reaction energy: -41 ± 3 kJ/mol

reactant: C=CC(C(=O)O)C(C)=S
product: C/C=C/C(C)=S.O=C=O
barrier: 166 ± 3 kJ/mol
reaction energy: -59 ± 3 kJ/mol

reactant: C=CC(C(=O)O)C(C)=S
product: C/C=C\C(C)=S.O=C=O
barrier: 189 ± 3 kJ/mol
reaction energy: -39 ± 3 kJ/mol

reactant: C=CC(C(=O)O)C(C)=S
product: C=CC1C(=C)SC1(O)O
barrier: 208 ± 3 kJ/mol
reaction energy: 93 ± 3 kJ/mol

reactant: C=CC(C(=O)O)C(C)=S
product: CC1SCC=C1C(=O)O
barrier: 211 ± 3 kJ/mol
reaction energy: -87 ± 3 kJ/mol

reactant: C=CC(C(=O)O)C(C)=S
product: CC1=C(C(=O)O)CCS1
barrier: 239 ± 3 kJ/mol
reaction energy: -104 ± 3 kJ/mol

reactant: C=CC(C(=O)O)C(C)=S
product: CC(=S)C1=CCOC1O
barrier: 316 ± 9 kJ/mol
reaction energy: 50 ± 3 kJ/mol

reactant: C=CC(C(=O)O)C(C)=S
product: CC(=S)C1CCOC1=O
barrier: 355 ± 3 kJ/mol
reaction energy: -45 ± 3 kJ/mol